Computed barriers and reaction energies (gas phase, electronic energies; products apart; from a machine-learned potential)

reactant: C/C=C/C(CC(=[NH:1])[OH:2])OC
product: C/C=C/C(CC([NH2:1])=[O:2])OC
bonds: broken O2-H3; formed N1-H3
barrier: 35.6 ± 0.7 kcal/mol
reaction energy: -12.5 ± 0.7 kcal/mol

reactant: C/[CH:1]=C/[CH:2](CC(=N)O)[O:3][CH3:4]
product: C[CH2:1]/C=[CH:2]\CC(=N)O.[O:3]=[CH2:4]
bonds: broken C2-O3, C4-H5; formed C1-H5
barrier: 52.3 ± 0.7 kcal/mol
reaction energy: 12.1 ± 0.7 kcal/mol

reactant: COC(/[CH:2]=[CH:1]/C)[CH2:3]C(=N)O
product: CO[C@H]1[C@@H:2]([CH2:1]C)[C@H:3]1C(=N)O
bonds: broken C3-H4; formed C1-H4, C2-C3
barrier: 77.3 ± 2.1 kcal/mol
reaction energy: 9.3 ± 0.7 kcal/mol

reactant: COC(CC(O)=[NH:3])/[CH:2]=[CH:1]/C
product: CO[C@@H]1CC(O)=[N:3][C@H:2]1[CH2:1]C
bonds: broken N3-H4; formed C1-H4, C2-N3
barrier: 82.2 ± 0.7 kcal/mol
reaction energy: -12.3 ± 0.7 kcal/mol

reactant: C/C=C/C(OC)[CH2:1][C:2](=N)[OH:3]
product: C/C=C/C(OC)[CH:1]=[C:2]=N.[OH2:3]
bonds: broken C1-H4, C2-O3; formed O3-H4
barrier: 83.8 ± 0.7 kcal/mol
reaction energy: 36.7 ± 0.7 kcal/mol

reactant: C/C=C/C(OC)[CH2:1][C:2](O)=[NH:3]
product: C/C=C/C(OC)[CH3:1].O[C:2]#[N:3]
bonds: broken C1-C2, N3-H4; formed C1-H4
barrier: 108.9 ± 0.7 kcal/mol
reaction energy: 29.3 ± 0.7 kcal/mol